Computed reactions, easiest found (gas phase, no zero-point energy; products apart)

reaction, barrier, reaction energy (eV)
CCNC[C@@H](O[C@@H](C)F)SN -> CC=O.CCNCC=S=N.F | 2.14 ± 0.03 | +1.94 ± 0.03
CCNC[C@@H](O[C@@H](C)F)SN -> C=CF.CCNCC(O)SN | 3.38 ± 0.03 | +1.05 ± 0.03
CCNC[C@@H](O[C@@H](C)F)SN -> C.C=NC[C@@H](O[C@@H](C)F)SN | 3.70 ± 0.09 | +0.67 ± 0.03
CCOC(C)C(N)=S -> CCOC(C)C(=N)S | 1.76 ± 0.02 | +0.56 ± 0.02
CCOC(C)C(N)=S -> C/C=C(\N)S.CC=O | 2.48 ± 0.02 | +1.07 ± 0.02
CCOC(C)C(N)=S -> C=CC(N)=S.CCO | 3.09 ± 0.02 | +0.91 ± 0.02
CCOC(C)C(N)=S -> C[C@@H]1OCC[C@@]1(N)S | 3.15 ± 0.03 | +0.24 ± 0.02
CCOC(C)C(N)=S -> C=C.CC(O)C(N)=S | 3.22 ± 0.02 | +0.83 ± 0.02
CCOC(C)C(N)=S -> CCO/C(C)=C(/[NH3+])[S-] | 3.47 ± 0.02 | +1.86 ± 0.03
CCOC(C)C(N)=S -> CCOCC.N=C=S | 4.16 ± 0.03 | +0.91 ± 0.02
COC1ON1C(=O)C(=O)F -> CO/C=[N+](\[O-])C(=O)C(=O)F | 1.29 ± 0.03 | +0.08 ± 0.03
COC1ON1C(=O)C(=O)F -> COC(=O)NC(=O)C(=O)F | 1.84 ± 0.09 | -3.58 ± 0.03
COC1ON1C(=O)C(=O)F -> COC1ON1C(=O)F.[C-]#[O+] | 2.28 ± 0.03 | +0.13 ± 0.03
COC1ON1C(=O)C(=O)F -> COC(N=C=O)OC(=O)F | 2.40 ± 0.10 | -2.90 ± 0.03
C/C=N\C[C@@H](S)[C@@H](C)O -> C[C@H]1NC[C@@H](S)[C@@H](C)O1 | 2.25 ± 0.03 | -0.57 ± 0.03
C/C=N\C[C@@H](S)[C@@H](C)O -> C=NCC.CC(O)C=S | 2.29 ± 0.03 | +1.09 ± 0.03
C/C=N\C[C@@H](S)[C@@H](C)O -> C/C=N\C/C(S)=C\C.O | 2.95 ± 0.03 | +0.64 ± 0.03
C/C=N\C[C@@H](S)[C@@H](C)O -> C=CC(S)C/N=C\C.O | 3.25 ± 0.03 | +0.73 ± 0.03
C/C=N\C[C@@H](S)[C@@H](C)O -> C/C=N\C.CC(O)C=S | 3.63 ± 0.09 | +1.07 ± 0.03